Computed reactant, transition state and product (gas phase, no zero-point energy; machine-learned potential, ±0.6 kcal/mol)

C[C@@]1(C#N)C[C@]12C=CS2 → CC1(C#N)C/C1=C/C=S (ring opening)

Start (Å)
C -0.882 1.820 0.349
C -0.395 0.420 0.634
C 0.345 0.253 1.863
N 0.943 0.112 2.844
C -1.222 -0.766 0.178
C 0.065 -0.458 -0.510
C 1.298 -1.278 -0.590
C 1.639 -0.987 -1.855
S 0.291 0.111 -2.226
H -1.552 2.157 1.138
H -1.420 1.836 -0.596
H -0.044 2.510 0.279
H -1.246 -1.643 0.807
H -2.140 -0.528 -0.338
H 1.758 -1.900 0.162
H 2.447 -1.277 -2.506

Saddle point (Å), 32 kcal/mol above the start
C -0.995 1.702 0.190
C -0.397 0.385 0.615
C 0.489 0.449 1.756
N 1.198 0.507 2.669
C -1.242 -0.887 0.470
C -0.060 -0.690 -0.372
C 1.070 -1.425 -0.769
C 1.768 -0.680 -1.690
S 0.811 0.577 -2.295
H -1.577 2.139 1.000
H -1.640 1.545 -0.672
H -0.203 2.394 -0.093
H -1.196 -1.649 1.236
H -2.217 -0.724 0.029
H 1.284 -2.433 -0.440
H 2.793 -0.832 -1.999

Product (Å), 5 kcal/mol from the start
C -1.289 1.410 -0.061
C -0.429 0.392 0.650
C 0.477 0.922 1.646
N 1.190 1.348 2.452
C -1.013 -1.007 0.939
C 0.026 -0.808 -0.064
C 0.875 -1.309 -0.957
C 1.867 -0.515 -1.671
S 2.064 1.096 -1.593
H -1.920 1.937 0.653
H -1.923 0.906 -0.789
H -0.663 2.127 -0.585
H -0.740 -1.486 1.869
H -2.032 -1.166 0.611
H 0.857 -2.373 -1.161
H 2.536 -1.092 -2.306

Changing bonds at start, saddle and product (Å; atoms numbered as listed): C6–S9 1.82, 2.46, 3.18